Loss of hydrogen fluoride, calculated (gas phase, electronic energies; products apart; closed-shell steps only; machine-learned potential, ±0.6 kcal/mol)

(barrier, reaction energy; kcal/mol)
OC/C=C(/CF)C1(O)CN1F → C=NC(=O)/C(=C\CO)CF.F: 23.0, -56.2
CC(C)C(O)(F)NN(C)F → CC(C)C(=O)NN(C)F.F: 33.5, 5.7
CNC1(F)CC=CC1 → CN=C1CC=CC1.F: 37.4, 13.2
CNC1(F)CC=CC1 → CNC1=CC=CC1.F: 38.3, 12.9
CO[C@H]1CN[C@H](F)C1 → COC1CC=NC1.F: 38.7, 11.8
C[C@]1(CN)[C@H](Cl)CC[C@]1(N)F → C[C@@]1(CN)C(=N)CC[C@H]1Cl.F: 44.8, 11.6
CC1=NC(=S)C(O)(F)CC1 → CC1=NC(=S)C(O)=CC1.F: 53.0, 10.0
C[C@H]([SiH3])C[C@](C)(F)CN → C=C(CN)CC(C)[SiH3].F: 57.7, 19.0
C[C@]1(F)OC[C@H]1F → C=C1OCC1F.F: 58.1, 22.0
C[C@]1(F)N[C@]12CC2=O → CC1=NC12CC2=O.F: 58.3, 18.8
CS[C@]1([C@](C)(F)C#CBr)NO1 → C=C(C#CBr)C1(SC)NO1.F: 60.2, 10.5
C[C@H]([SiH3])C[C@](C)(F)CN → C/C(=C\N)CC(C)[SiH3].F: 60.6, 13.6
CC[C@](C)(S)C[C@](O)(F)C#N → CCC(C)(S)/C=C(\O)C#N.F: 64.2, 15.2
CC1=C(F)NC(=N)CS1 → CC1=C=NC(=N)CS1.F: 74.1, 47.6
CC1([SiH3])CCC=C=C1F → CC1([SiH3])C#CC=CC1.F: 77.8, 25.8